Isomers by computed energy, kcal/mol (electronic energies, gas phase; best shapes found; from a machine-learned potential, ±0.3 kcal/mol)

CC(C)(C)CC(=O)O < CC1(C)CC(O)(O)C1 ≈ CC(C)(C)C=C(O)O
0.0, 27.5, 27.5